Calculated relative energies of isomers, kJ/mol (gas phase, electronic energies; best shapes found; machine-learned potential, ±2 kJ/mol)

FC=C=C=C1CN1  0
CNC#CC#CF  5
CN1C=C1C#CF  165
C[NH+]1[C-]=C1C#CF  201

C=C1CC(BN)O1  0
C[C@@]12C[C@@H](BN1)O2  40
C=C=CC(O)BN  51